Lowest calculated barriers found (electronic energies, gas phase; products apart; closed-shell steps only)

**O=C1ONCC1=C=S**
→ O=C=O.S=C=C1CN1: barrier 53.9 ± 2.2 kcal/mol; reaction energy -9.6 ± 0.6 kcal/mol  (loss of carbon dioxide)
→ OC12ON1CC2=C=S: barrier 95.8 ± 0.6 kcal/mol; reaction energy 40.6 ± 0.6 kcal/mol

---

**C=C(C)C1(N)CN1**
→ C=C(C)C(=N)CN: barrier 41.9 ± 0.5 kcal/mol; reaction energy -16.5 ± 0.5 kcal/mol
→ C=[NH+][C-](N)C(=C)C: barrier 50.9 ± 0.5 kcal/mol; reaction energy 12.7 ± 0.5 kcal/mol  (ring opening)
→ C=C(C)C(N)C=N: barrier 50.9 ± 0.5 kcal/mol; reaction energy -12.0 ± 0.5 kcal/mol
→ C=C(C)C1=NC1.N: barrier 58.2 ± 0.5 kcal/mol; reaction energy 18.7 ± 0.5 kcal/mol  (loss of ammonia)
→ C=C(C)/C(N)=N\C: barrier 66.1 ± 0.5 kcal/mol; reaction energy -18.1 ± 0.5 kcal/mol
→ C=C(C)C1(N)[CH-][NH2+]1: barrier 74.4 ± 0.5 kcal/mol; reaction energy 47.5 ± 0.5 kcal/mol  ([1,2] hydrogen shift)

---

**C#CCOC(=S)C(=C)C**
→ CC1(C)C=C=COC1=S: barrier 58.8 ± 2.1 kcal/mol; reaction energy 11.8 ± 0.6 kcal/mol

---

**C/C=C(/CC)C(N)ON**
→ C/C=C(\C=N)CC.[NH3+][O-]: barrier 35.8 ± 0.6 kcal/mol; reaction energy 37.6 ± 0.6 kcal/mol
→ CCC(=CN)CC.N=O: barrier 43.8 ± 0.6 kcal/mol; reaction energy 26.8 ± 0.6 kcal/mol
→ C=C/C(=C/N)CC.NO: barrier 52.5 ± 0.7 kcal/mol; reaction energy 13.8 ± 0.6 kcal/mol
→ C=C/C(=C/ON)CC.N: barrier 73.4 ± 0.6 kcal/mol; reaction energy 15.5 ± 0.6 kcal/mol  (loss of ammonia)
→ C/C=C(/CC)C(N)=O.N: barrier 77.9 ± 0.6 kcal/mol; reaction energy -50.6 ± 0.6 kcal/mol  (loss of ammonia)
→ CCC1(CC)NOC1N: barrier 90.0 ± 0.7 kcal/mol; reaction energy 0.2 ± 0.6 kcal/mol

---

**C=C=C(CC)C(C)=C=O**
→ C=C1C(=O)C(C)=C1CC: barrier 22.1 ± 0.4 kcal/mol; reaction energy -17.2 ± 0.4 kcal/mol  (ring closure (ring of 4))
→ C=C1/C(=C(\C)C=O)C1C: barrier 55.8 ± 2.0 kcal/mol; reaction energy 9.4 ± 0.4 kcal/mol
→ C=C=C1CCC(=O)C1C: barrier 58.6 ± 0.4 kcal/mol; reaction energy -19.2 ± 0.4 kcal/mol
→ CC#COCC#CCC: barrier 63.3 ± 0.4 kcal/mol; reaction energy 43.1 ± 0.4 kcal/mol  ([3,3] sigmatropic shift)

---

**C[C@H]1NC[C@@]1(C)P**
→ CCNCC(C)=P: barrier 70.3 ± 0.5 kcal/mol; reaction energy -3.4 ± 0.5 kcal/mol